Easiest reactions found, calculated (gas phase, no zero-point energy; reactants and products apart; machine-learned potential, ±3 kJ/mol)

product, reaction energy, barrier (kJ/mol)

C=CC(Cl)PO.COC12[CH-][S+]1N2CO
COC1(C/C=C(/Cl)PO)CSN1CO	-103	147
COC12[CH-][S+]1N2COC(C)C(Cl)PO	-53	224

* * *

C=C(CCN)C(=O)C#N
C=C1CCNC1(O)C#N	-13	141
C=C(C)C(=O)C#N.C=N	+90	216

* * *

COC#CBr.NC/C(Cl)=C\O
CO/C(=C\Br)C(Cl)(C=O)CN	-228	96
CO/C=C(\Br)C(Cl)(C=O)CN	-237	128

* * *

C=C1OC1(C)SCBr
C=C(SCBr)C(C)=O	-120	206
C#CC(C)(O)SCBr	+1	312